Calculated reaction energies (gas phase, no zero-point energy; reactants and products apart; closed-shell steps only)

product, reaction energy (kcal/mol)

Reactions of C[C@@H](O)O[C@H](C)C(N)=O
C[C@@H]1O[C@H](C)[C@](N)(O)O1	7.2 ± 0.6
CC(O)C(N)=O.CC=O	12.6 ± 0.6  (loss of acetaldehyde)
C[C@@H](O)O[C@H](C)C(=N)O	11.5 ± 0.6  ([1,3] hydrogen shift)
C=COC(C)C(N)=O.O	20.1 ± 0.6  (loss of water)
C=CO.CC(O)C(N)=O	21.8 ± 0.6
C/C(OC(C)O)=C(/N)O	25.2 ± 0.6  ([1,3] hydrogen shift)
C/C=C(\N)O.CC(=O)O	12.8 ± 0.6  (loss of acetic acid)
C=CC(N)=O.CC(O)O	17.7 ± 0.6
Reactions of N#C/C(Cl)=C\O.NSC#CCF
N#CC(Cl)(C=O)/C(=C/CF)SN	-39.1 ± 0.8  (addition)
Reactions of CC[C@@]1(C)CO[C@H]1C
C=CC(C)(CC)CO	-5.5 ± 0.3
C/C=C(/C)CC.C=O	11.8 ± 0.3  (retro-[2+2] cycloaddition)
C=C(C)CC.CC=O	3.8 ± 0.3  (retro-[2+2] cycloaddition)